Easiest reactions found, calculated (electronic energies, gas phase; products apart; closed-shell steps only)

reaction, reaction energy, barrier (kJ/mol)
O=C(F)[C@@]1(Br)OCNS[C@H]1F>>O=C(F)C(=O)C(F)SNCBr,31 ± 3,155 ± 3
O=C(F)[C@@]1(Br)OCNS[C@H]1F>>Br.O=C(F)C1=C(F)SNCO1,84 ± 3,228 ± 3
O=C(F)[C@@]1(Br)OCNS[C@H]1F>>O[C@]1(F)N2CO[C@@]1(Br)[C@H](F)S2,52 ± 3,279 ± 4
O=C(F)[C@@]1(Br)OCNS[C@H]1F>>O=CNSC(F)/C(Br)=C(\O)F,31 ± 3,322 ± 3
O=C(F)[C@@]1(Br)OCNS[C@H]1F>>C=N.F.O=C(Br)C(F)=S.[C-]#[O+],160 ± 3,379 ± 3
CC(=S)C(C)(Cl)N(C)C>>C/C(S)=C(/C)Cl.C=NC,73 ± 3,190 ± 3
CC(=S)C(C)(Cl)N(C)C>>C=C(S)C(C)(Cl)N(C)C,2 ± 3,260 ± 3
CC(=S)C(C)(Cl)N(C)C>>CN1C[C@@](C)(S)[C@@]1(C)Cl,10 ± 3,311 ± 3
C=C[C@@H]1C[C@@]1(N)SCP>>C/C=C/CC(=N)SCP,-72 ± 3,188 ± 3
C=C[C@@H]1C[C@@]1(N)SCP>>C=CC(C)C(=N)SCP,-53 ± 3,268 ± 3
C=C[C@@H]1C[C@@]1(N)SCP>>N[C@@]12C[C@H]1CCPCS2,-51 ± 3,366 ± 3
CO/N=C(/C)CC1CO1>>CO/N=C(C)\C=C\CO,-52 ± 3,246 ± 3
CO/N=C(/C)CC1CO1>>C=C(CC1CO1)NOC,57 ± 3,289 ± 3
CO/N=C(/C)CC1CO1>>C=C(C)N(CC=O)OC,-12 ± 3,290 ± 3
N[C@@H]1CO[C@H](S)C(=C=C=O)C1>>N[C@@H]1CO[C@@H]2S[C@]2(C=C=O)C1,-56 ± 3,115 ± 3
N[C@@H]1CO[C@H](S)C(=C=C=O)C1>>C=C(C=C=O)C(S)OCC=N,10 ± 3,169 ± 3
N[C@@H]1CO[C@H](S)C(=C=C=O)C1>>NC(CO)CC(=C=C=O)C=S,38 ± 3,173 ± 3
N[C@@H]1CO[C@H](S)C(=C=C=O)C1>>N.O=C=C=C1C=CCOC1S,45 ± 3,227 ± 3
N[C@@H]1CO[C@H](S)C(=C=C=O)C1>>N[C@@H]1CO[C@@H]2SC(=O)C=C2C1,-193 ± 3,279 ± 4
C=CC(OC(C)C)=C(C)C>>C=CC.C=CC(=O)C(C)C,37 ± 2,196 ± 2
C=CC(OC(C)C)=C(C)C>>CC(C)=O.CC=C=C(C)C,62 ± 2,254 ± 2
C=CC(OC(C)C)=C(C)C>>CC(C)OC1=CCCC1C,-68 ± 2,312 ± 2